[R]C=CCCl ([1,3] shift of a group): calculated barriers against R (electronic energies, gas phase; closed-shell steps only; lowest routes found; from a machine-learned potential)

R = isopropenyl: C=C(C)/C=C/CCl → C=CC(Cl)C(=C)C

R,barrier / kcal/mol,reaction energy / kcal/mol
dimethylamino,25 ± 1,+1 ± 1
methoxy,38 ± 1,+1 ± 1
methylthio,40 ± 1,+2 ± 1
hydroxy,42 ± 1,+1 ± 1
aminomethyl,48 ± 1,-1 ± 1
isopropyl,49 ± 1,0 ± 1
isopropenyl,50 ± 1,+5 ± 1
trimethylsilyl,51 ± 1,+1 ± 1
cyanomethyl,53 ± 1,+1 ± 1
dihydroxyboryl,53 ± 1,+3 ± 1
chloromethyl,54 ± 1,0 ± 1
difluoromethyl,57 ± 2,+1 ± 1
cyano,57 ± 2,+6 ± 1